Calculated relative energies of isomers, kcal/mol (gas phase, no zero-point energy; best shapes found)

CC(=O)Cc1ccc(NC(C)=O)s1  0.0
CC(=O)CC1=CC/C(=N/C(C)=O)S1  13.8 ± 0.9
CC(=O)CC1=[S+]/C(=N/C(C)[O-])C=C1  78.2 ± 2.2

NCC1CCC(=O)C1  0.0
NO[C@@]12CC[C@@H](C1)C2  58.8 ± 0.6
C=CCCC(=C)ON  65.8 ± 0.6

CC(=O)Cc1ccc(C#N)s1  0.0
CC(=O)[C@H]1[C@@H]2C=C(C#N)S[C@@H]21  22.3 ± 0.8
C[C@H]1C=C2SC(C#N)=C[C@H]2O1  30.1 ± 0.8
CC(=O)CC(=S)C=C=CC#N  46.2 ± 0.8
CC(=O)C=C=C/C=C(\S)C#N  47.6 ± 0.8
N#C[C-]1CC=C2CC(=O)C[S+]21  57.1 ± 0.8

C[C@H]1CCC(C)(C)O[C@@H]1C  0.0
CC(=O)C(C)CCC(C)C  3.2 ± 0.4
C/C=C(\C)CCC(C)(C)O  14.5 ± 0.4
C=CC(C)CCC(C)(C)O  17.5 ± 0.4
C=COC(C)(C)CCCC  24.1 ± 0.4